Calculated reaction energies (gas phase, no zero-point energy; relative to the pair in contact; products in contact)

**COC(=O)OCCC(C)=O.[F-]**
  C=C([O-])CCOC(=O)OC.F   ΔE = 7.3 ± 0.8 kcal/mol

---

**COC(=O)OC.[O-]O**
  COC(=O)[O-].COO   ΔE = -33.8 ± 0.3 kcal/mol
  COC(O)(OC)O[O-]   ΔE = 1.3 ± 0.3 kcal/mol

---

**COC(=O)COC(=O)OC.[OH-]**
  CO.COC(=O)COC(=O)[O-]   ΔE = -50.1 ± 0.5 kcal/mol